Computed barriers and reaction energies (electronic energies, gas phase; relative to separate molecules; closed-shell steps only; machine-learned potential, ±0.6 kcal/mol)

C1ONC1[CH:3]=[CH2:2].OCOC(Cl)[OH:1]>>OCO[C@H](Cl)[O:1][CH2:2][CH2:3][C@H]1CON1
broken O1–H4; formed O1–C2, H4–C3
ΔE -15.2 kcal/mol; barrier 52.4 kcal/mol

CC1C2=C1[CH2:2][NH:1]2>>CC1C(=[NH:1])C1=[CH2:2]
broken N1–C2
ΔE -54.9 kcal/mol; barrier 22.0 kcal/mol

C[C@](F)([C@H]([BH2:1])[OH:2])/[CH:3]=[CH:4]/S>>CC1(F)C2[BH-:1]([OH+:2]2)[CH:4](S)[CH2:3]1
broken B1–H5; formed B1–O2, B1–C4, C3–H5
ΔE -22.9 kcal/mol; barrier 16.1 kcal/mol

C[C@](F)([C@@H](O)[BH2:1])/[CH:2]=[CH:3]/S>>C[C@]1(F)[C@@H](O)[BH:1][C@H:3](S)[CH2:2]1
broken B1–H4; formed B1–C3, C2–H4
ΔE -24.6 kcal/mol; barrier 18.7 kcal/mol

B[C@H](O)[C@](C)(F)/[CH:1]=C/[SH:2]>>B[C@H](O)[C@](C)(F)[CH2:1]C=[S:2]
broken S2–H3; formed C1–H3
ΔE +1.5 kcal/mol; barrier 61.3 kcal/mol

B[C@@H]([C@](C)(F)/[CH:2]=[CH:3]/S)[OH:1]>>B[C@H]1[C@](C)(F)[C@H:2]([CH2:3]S)[O:1]1
broken O1–H4; formed O1–C2, C3–H4
ΔE +7.5 kcal/mol; barrier 72.4 kcal/mol